Lowest calculated barriers found (gas phase, electronic energies; reactants and products apart; machine-learned potential)

# CC(=N)C1=C(Br)CC1
* C=C(Br)C(=C)C(C)=N, barrier 155 ± 2 kJ/mol, reaction energy -7 ± 2 kJ/mol
* C=C(N)C1=C(Br)CC1, barrier 284 ± 2 kJ/mol, reaction energy 12 ± 2 kJ/mol
* C/C(N)=C1/CC=C1Br, barrier 365 ± 2 kJ/mol, reaction energy 27 ± 2 kJ/mol
* CC1=N[C@@]12CC[C@H]2Br, barrier 393 ± 2 kJ/mol, reaction energy 77 ± 2 kJ/mol
* C.N#CC1=C(Br)CC1, barrier 433 ± 2 kJ/mol, reaction energy 34 ± 2 kJ/mol

# C=NC1CS1.O=C(Cl)/N=C\Cl
* C=[N+]([C@@H]1CS1)[C@@H](Cl)/N=C(\[O-])Cl, barrier 40 ± 3 kJ/mol, reaction energy 3 ± 3 kJ/mol
* O/C(Cl)=N\[C@@H](Cl)/C=N\[C@H]1CS1, barrier 196 ± 3 kJ/mol, reaction energy -41 ± 3 kJ/mol
* Cl/C=N\C(Cl)OC/N=C1\CS1, barrier 221 ± 3 kJ/mol, reaction energy 28 ± 3 kJ/mol

# O=C=C1C2[SiH2]N12
* O=C=C=CN=[SiH2], barrier 141 ± 9 kJ/mol, reaction energy -93 ± 2 kJ/mol
* O=[C-]C1=C2[SiH2][NH+]12, barrier 220 ± 2 kJ/mol, reaction energy 138 ± 2 kJ/mol

# C=C=C(C)PC.N=c1cnsnc1
* C=C(PC)C(=C)C1(N)C=NSN=C1, barrier 122 ± 4 kJ/mol, reaction energy -90 ± 4 kJ/mol
* C=C=C(C)P(C)NC1=CN=S=NC1, barrier 176 ± 9 kJ/mol, reaction energy -42 ± 4 kJ/mol

# N/C=C1/CCS1.NC(F)CS
* NC[C@@]1(SC[C@H](N)F)CCS1, barrier 163 ± 3 kJ/mol, reaction energy -75 ± 3 kJ/mol
* N[C@@H](N[C@@H](F)CS)[C@@H]1CCS1, barrier 247 ± 3 kJ/mol, reaction energy -70 ± 3 kJ/mol

# ClC1C=CNC=C1
* Cl.c1ccncc1, barrier 50 ± 2 kJ/mol, reaction energy -31 ± 2 kJ/mol
* Cl[C@@H]1[C@@H]2C=NC[C@H]12, barrier 295 ± 2 kJ/mol, reaction energy 77 ± 2 kJ/mol